CC(=O)C(N)=O with 6 partners: lowest calculated barriers found (gas phase, electronic energies; relative to separate molecules; from a machine-learned potential, ±0.03 eV)

N,N-dimethylvinylamine: CC(=O)C(=N)OC(C)N(C)C, barrier 0.94 eV, ΔE -0.05 eV
methylamine: CNC(C)(O)C(N)=O, barrier 0.95 eV, ΔE -0.68 eV
methanethiol: CSC(C)([O-])C(=[NH2+])O, barrier 0.99 eV, ΔE 0.89 eV
hydroxylamine: CC(O)(NO)C(N)=O, barrier 1.19 eV, ΔE -0.62 eV
aniline: C[C@@](O)(C(N)=O)[C@@H]1C=CC=CC1=N, barrier 1.63 eV, ΔE 0.43 eV
1-methoxybutadiene: CO[C@@H]1C=CCO[C@@]1(N)C(C)=O, barrier 1.86 eV, ΔE -0.10 eV